Calculated barriers (gas phase, no zero-point energy; relative to separate molecules; closed-shell steps only)

Reactant: CC1=NCCCC1C1=[S+][BH2-]1
Product: CC1=NCCC[C@@H]1[C@H]1BS1
Barrier: 1.21 ± 0.03 eV

Reactant: CC1=NCCCC1C1=[S+][BH2-]1
Product: C[C@@H]1N2CCC[C@]12C1=[S+][BH2-]1
Barrier: 2.55 ± 0.09 eV

Reactant: CC1=NCCCC1C1=[S+][BH2-]1
Product: C=C.C=N/C(C)=C\C1=[S+][BH2-]1
Barrier: 2.74 ± 0.03 eV

Reactant: CC1=NCCCC1C1=[S+][BH2-]1
Product: C=C1NCCCC1C1=[S+][BH2-]1
Barrier: 2.88 ± 0.03 eV


Reactant: C=CC(C)(F)CN=N
Product: C=NNC/C=C(\C)F
Barrier: 1.60 ± 0.02 eV

Reactant: C=CC(C)(F)CN=N
Product: C[C@@H]1NN=C[C@@]1(C)F
Barrier: 3.16 ± 0.03 eV

Reactant: C=CC(C)(F)CN=N
Product: C=C=C(C)F.C=NN
Barrier: 3.24 ± 0.02 eV

Reactant: C=CC(C)(F)CN=N
Product: C=C=C(C)CN=N.F
Barrier: 3.27 ± 0.02 eV


Reactant: C=C=NNSC.CC(=N)N=S
Product: CSN/N=C1/CSN=C(C)N1
Barrier: 0.16 ± 0.09 eV

Reactant: C=C=NNSC.CC(=N)N=S
Product: C=C1NC(C)=NSN1NSC
Barrier: 0.20 ± 0.09 eV

Reactant: C=C=NNSC.CC(=N)N=S
Product: C#CN(NSC)SNC(C)=N
Barrier: 0.66 ± 0.09 eV


Reactant: C=CNCCCSC
Product: C=CCSC.CC=N
Barrier: 2.45 ± 0.02 eV

Reactant: C=CNCCCSC
Product: C/C=N/CCCSC
Barrier: 2.75 ± 0.02 eV

Reactant: C=CNCCCSC
Product: C=CCSC.C=CN
Barrier: 3.39 ± 0.02 eV


Reactant: COC1=CCC1Cl
Product: C=C/C(=C/Cl)OC
Barrier: 1.48 ± 0.02 eV

Reactant: COC1=CCC1Cl
Product: COC1=CC=C1.Cl
Barrier: 3.00 ± 0.09 eV


Reactant: CCC(C)(S)C1=CC(=O)P1
Product: CCC(C)(S)C(=P)C=C=O
Barrier: 0.83 ± 0.03 eV

Reactant: CCC(C)(S)C1=CC(=O)P1
Product: CC[C@@]1(C)S[C@@]12CC(=O)P2
Barrier: 2.25 ± 0.03 eV

Reactant: CCC(C)(S)C1=CC(=O)P1
Product: CCC(C)(S)/C=C/C1=PO1
Barrier: 2.35 ± 0.03 eV

Reactant: CCC(C)(S)C1=CC(=O)P1
Product: CCC(C)(S)C1=CC(O)=P1
Barrier: 3.16 ± 0.03 eV


Reactant: O=C=CC(=O)CO
Product: O=C1C=C(CO)O1
Barrier: 0.91 ± 0.01 eV

Reactant: O=C=CC(=O)CO
Product: O=C1C=C(O)OC1
Barrier: 1.78 ± 0.01 eV

Reactant: O=C=CC(=O)CO
Product: O=C1COC(=O)C1
Barrier: 2.15 ± 0.01 eV

Reactant: O=C=CC(=O)CO
Product: O=C=CC1(O)CO1
Barrier: 2.27 ± 0.01 eV

Reactant: O=C=CC(=O)CO
Product: O=C/C=C1/OC1O
Barrier: 2.27 ± 0.01 eV

Reactant: O=C=CC(=O)CO
Product: C=C=O.O=C=CO
Barrier: 3.22 ± 0.01 eV

Reactant: O=C=CC(=O)CO
Product: O=C1CC(=O)C1O
Barrier: 3.77 ± 0.01 eV


Reactant: NC1=CC(=O)[C@@H]2C[C@H]12
Product: C=C/C=C(/N)C=C=O
Barrier: 2.28 ± 0.09 eV

Reactant: NC1=CC(=O)[C@@H]2C[C@H]12
Product: N=C1CC(=O)[C@@H]2C[C@H]12
Barrier: 3.00 ± 0.02 eV

Reactant: NC1=CC(=O)[C@@H]2C[C@H]12
Product: NC1=CC(O)=C2CC12
Barrier: 3.15 ± 0.02 eV

Reactant: NC1=CC(=O)[C@@H]2C[C@H]12
Product: N=C1C=C2OC2CC1
Barrier: 3.66 ± 0.02 eV

Reactant: NC1=CC(=O)[C@@H]2C[C@H]12
Product: N=C1C=C(O)[C@@H]2C[C@H]12
Barrier: 4.08 ± 0.02 eV